[R]NC(Cl)C(=O)O ([1,3] hydrogen shift): computed barriers against R (electronic energies, gas phase; closed-shell steps only; lowest routes found; from a machine-learned potential, ±2 kJ/mol)

R = amino: NNC(Cl)C(=O)O → NNC(Cl)=C(O)O

R,barrier / kJ/mol,reaction energy / kJ/mol
difluoromethyl,315,90
propynyl,325,96
H,326,97
ethynyl,327,96
amino,347,108